Easiest calculated reactions found for CSC1=CC(=O)NC1=O, by partner (electronic energies, gas phase; reactants and products apart; machine-learned potential)

| partner | products | barrier (kcal/mol) | reaction energy (kcal/mol) |
|---|---|---|---|
| methanethiol | CSC1=CC(O)(SC)NC1=O | 37 ± 1 | +2 ± 1 |
| furan | CS[C@]12C(=O)NC(=O)[C@H]1[C@H]1C=C[C@@H]2O1 | 19 ± 1 | -10 ± 1 |
| ozone | CS[C@]12OOO[C@H]1C(=O)NC2=O | 4 ± 1 | -47 ± 1 |
| pyrrole | CS[C@]12C(=O)NC(=O)[C@H]1[C@@H]1C=C[C@H]2N1 | 20 ± 1 | -6 ± 1 |
| methylamine | CNC1(O)C=C(SC)C(=O)N1 | 36 ± 1 | +1 ± 1 |
| hydroxylamine | CSC1=CC(O)=NC1=O.NO | 19 ± 1 | +20 ± 1 |
| hydroxyborane | CSC1=CC(=O)NC1OBO | 18 ± 1 | -36 ± 1 |
| phosphaethene | CS[C@]12PC[C@H]1C(=O)NC2=O | 21 ± 2 | -30 ± 1 |
| cyclopentadiene | CS[C@]12C(=O)NC(=O)[C@H]1[C@H]1C=C[C@@H]2C1 | 13 ± 1 | -29 ± 1 |
| ammonia | CSC1=CC(=O)NC1(N)O | 39 ± 1 | +2 ± 1 |